Lowest calculated barriers found (electronic energies, gas phase; products in contact; ±0.03 eV)

reaction, reaction energy, barrier (eV)
CC(=O)/[O+]=C/OCS(C)=O>>CC(=O)OC=O.C[S+]1CO1,0.08,1.14
CC(=O)/[O+]=C/OCS(C)=O>>CC(=[OH+])O[C]OCS(C)=O,1.66,2.16
CC(=O)/[O+]=C/OCS(C)=O>>CC(=O)OC(C)OC[S+]=O,1.34,2.40